Calculated reactions, lowest barriers found (electronic energies, gas phase; reactants and products apart; closed-shell steps only)

Start: OCC(O)N1CCCN1
- OC[C-](O)N1CCC[NH2+]1: energy change 67.5 ± 0.7 kcal/mol, barrier 68.2 ± 0.6 kcal/mol  ([1,3] hydrogen shift)
- C1CNNC1.O=CCO: energy change 19.3 ± 0.6 kcal/mol, barrier 73.0 ± 0.6 kcal/mol
- CC(O)(O)N1CCCN1: energy change -14.5 ± 0.6 kcal/mol, barrier 79.4 ± 0.6 kcal/mol
- OCC(O)[NH+]1CC[CH-]N1: energy change 78.2 ± 0.6 kcal/mol, barrier 80.7 ± 0.6 kcal/mol  (hydrogen shift)

Start: C=N/C=C(/C)C1(Br)CO1
- CC(/C=N\CBr)=C1\CO1: energy change 10.1 ± 0.6 kcal/mol, barrier 30.7 ± 0.6 kcal/mol  ([1,5] shift of a group)
- CC1=C(Br)COCN=C1: energy change -20.8 ± 0.6 kcal/mol, barrier 33.0 ± 0.6 kcal/mol  ([1,5] shift of a group)
- C[C@@]12C=NCO[C@]1(Br)C2: energy change -16.5 ± 0.6 kcal/mol, barrier 53.9 ± 2.1 kcal/mol
- CC1=C(Br)OCCN=C1: energy change -21.9 ± 0.6 kcal/mol, barrier 55.5 ± 2.1 kcal/mol  ([1,5] shift of a group)
- C[C@@]1(Br)C=NC[C@@]12CO2: energy change -17.9 ± 0.6 kcal/mol, barrier 60.9 ± 2.1 kcal/mol
- C[C@@]12C=NC[C@]1(Br)OC2: energy change -24.9 ± 0.6 kcal/mol, barrier 71.4 ± 0.6 kcal/mol

Start: COC(C)(/C=N/C#N)N=C=O
- C=O.CC(/C=N/C#N)=N/C=O: energy change 31.4 ± 0.8 kcal/mol, barrier 53.0 ± 0.8 kcal/mol  (loss of formaldehyde)

Start: COC(C)N=S.NOC1=CC1Cl
- C/C=N\S[C@@H]1[C@H](Cl)[C@@]1(OC)ON: energy change -60.9 ± 2.2 kcal/mol, barrier 26.1 ± 2.2 kcal/mol

Start: O=CCCNC=O
- OC1NCC=CO1: energy change 17.2 ± 0.5 kcal/mol, barrier 44.2 ± 0.5 kcal/mol
- OC1CCN=CO1: energy change 7.3 ± 0.5 kcal/mol, barrier 46.4 ± 0.5 kcal/mol
- O=CCC/N=C/O: energy change 13.0 ± 0.5 kcal/mol, barrier 50.3 ± 0.5 kcal/mol  ([1,3] hydrogen shift)
- C=CO.C=NC=O: energy change 45.2 ± 0.5 kcal/mol, barrier 54.8 ± 0.5 kcal/mol
- O=CN1CCC1O: energy change 15.5 ± 0.5 kcal/mol, barrier 65.8 ± 0.5 kcal/mol
- O=CNC/C=C\O: energy change 4.9 ± 0.5 kcal/mol, barrier 75.8 ± 0.5 kcal/mol  ([1,3] hydrogen shift)
- C=CNC=O.C=O: energy change 30.8 ± 0.5 kcal/mol, barrier 79.9 ± 0.5 kcal/mol  (loss of formaldehyde)

Start: CC#CN(O)S.SN1CNCO1
- C/C=C(/SN1CNCO1)N(O)S: energy change -43.6 ± 0.8 kcal/mol, barrier 36.8 ± 0.9 kcal/mol  (addition)